Easiest reactions found, calculated (gas phase, no zero-point energy; reactants and products apart; closed-shell steps only; from a machine-learned potential, ±0.6 kcal/mol)

CCC/N=C\Cl.CPCC1=CC1
1. CC/C=N\C(Cl)C1(CPC)CC1; barrier 29 kcal/mol, ΔE -46 kcal/mol
2. CCCN(CCl)C1C=C1CPC; barrier 41 kcal/mol, ΔE -18 kcal/mol
3. C=NCCC.CP(Cl)CC1=CC1; barrier 49 kcal/mol, ΔE -15 kcal/mol


N#CCOc1ccccc1
1. C=C=NC1C=CC=CC1=O; barrier 55 kcal/mol, ΔE 37 kcal/mol
2. N#CCOC1=CC=C=CC1; barrier 113 kcal/mol, ΔE 76 kcal/mol


N#CCOC(F)(F)F.P
1. N=C(P)COC(F)(F)F; barrier 52 kcal/mol, ΔE -11 kcal/mol


NC(=O)C1(F)CC1
1. N=C(O)C1(F)CC1; barrier 48 kcal/mol, ΔE 13 kcal/mol
2. F.N=C1OC12CC2; barrier 68 kcal/mol, ΔE 61 kcal/mol
3. F.NC(=O)C1=CC1; barrier 79 kcal/mol, ΔE 41 kcal/mol


N#CCC1CC1.c1c[nH]cn1
1. C(=CC1CC1)=NC1NC=CN1; barrier 45 kcal/mol, ΔE 37 kcal/mol
2. N=C(CC1CC1)n1ccnc1; barrier 47 kcal/mol, ΔE -8 kcal/mol
3. C1=NC=NC1/N=C/CC1CC1; barrier 66 kcal/mol, ΔE 18 kcal/mol
4. N#CC[C@H]1C[C@H]1[C@@H]1C=NCN1; barrier 71 kcal/mol, ΔE 5 kcal/mol
5. N=C(CC1CC1)c1c[nH]cn1; barrier 90 kcal/mol, ΔE -12 kcal/mol


C=NN1CC=C1C
1. C=C/C(C)=N/N=C; barrier 26 kcal/mol, ΔE -23 kcal/mol
2. C#N.CC1=NCC1; barrier 37 kcal/mol, ΔE -22 kcal/mol
3. C=C=CC/N=N/C; barrier 50 kcal/mol, ΔE 3 kcal/mol
4. C#N.CC1=CCN1; barrier 56 kcal/mol, ΔE -12 kcal/mol


N#CCC(F)F.O
1. N=C(O)CC(F)F; barrier 55 kcal/mol, ΔE -11 kcal/mol
2. N=C=CC(F)F.O; barrier 68 kcal/mol, ΔE 25 kcal/mol
3. F.N#CCC(O)F; barrier 71 kcal/mol, ΔE -2 kcal/mol
4. O/N=C/CC(F)F; barrier 92 kcal/mol, ΔE 29 kcal/mol


CC(=O)OCC#N.O
1. CC(O)(O)OCC#N; barrier 43 kcal/mol, ΔE 2 kcal/mol
2. CC(=O)OCC(=N)O; barrier 54 kcal/mol, ΔE -13 kcal/mol